Calculated reactions, lowest barriers found (gas phase, no zero-point energy; machine-learned potential, ±0.7 kcal/mol)

reaction, reaction energy, barrier (kcal/mol)
CO[C@]([O-])(F)OC[C@H]1CO1 -> [CH2-]OC(F)COC(=O)OC | 34 | 46